Isomers, calculated energies in kcal/mol (gas phase, no zero-point energy; best shapes found)

CCC(C)(O)OC  0.0
COCC(C)(C)O  5.8 ± 0.3
COC(C)(C)CO  8.1 ± 0.3

C=C(C)/C=C(\C)SC(=O)CC  0.0
C=C(C=C(C)C)SC(=O)CC  0.0
CCC(=O)C/C(C)=C/C(C)=S  1.8 ± 0.8
CCC(=O)[SH+][C-]1C=C(C)CC1  47.6 ± 0.8

[BH2-]=C1[NH+]=N[C@H](Br)[C@@]1(C)Br  0.0
CC1(Br)C(Br)[N+]23[BH2-]C12N3  36.6 ± 0.7
B[C@]12NN1[C@H](Br)[C@@]2(C)Br  36.9 ± 0.7

CO/C(C)=P\C(C)CC=C=N  0.0
C=C(OC)PC(C)CC=C=N  0.1 ± 0.8
CO[C@H]1CP1[C@H](C)CC=C=N  1.3 ± 0.8

BrC1CCCO1  0.0
O=CCCCBr  0.9 ± 0.4
BrC1CCOC1  5.5 ± 0.4
OCC/C=C\Br  14.9 ± 0.4

FC1CCCCO1  0.0
CCCC(=O)CF  7.0 ± 0.5
FC1CCCOC1  7.8 ± 0.5
FCC1CCCO1  11.9 ± 0.5
C=CCC(O)CF  20.2 ± 0.5
OCCC/C=C\F  22.7 ± 0.5
OCC/C=C/CF  23.0 ± 0.5
OCC/C=C\CF  25.0 ± 0.5

N[C@@H]1C=CC[C@]1(N)F  0.0
N[C@H]1C=C[C@@](N)(F)C1  1.2 ± 0.6
N[C@H]1C[C@@H]2N[C@]2(F)C1  22.0 ± 0.6
N[C@]12C[C@H]1[C@@](N)(F)C2  28.6 ± 0.6

C/C(=C\C(=N)N)C(=O)F  0.0
CC(=C=C(N)N)C(=O)F  21.1 ± 0.6
CC1=C(C(=N)N)C1(O)F  44.9 ± 0.6
CC(=C=C([NH-])[NH3+])C(=O)F  54.7 ± 0.6

O=C(O)CC1CCCO1  0.0
C=CCC(O)CC(=O)O  6.8 ± 0.4
O=C(O)/C=C/CCCO  10.1 ± 0.4
O=C(O)C/C=C/CCO  10.7 ± 0.4
O[C@H]1C[C@@H]2CC[C@@H](O2)O1  12.3 ± 0.4
OC1(O)CC12CCCO2  39.1 ± 0.4

C=C/C(=N\O)C(=N)N=C  0.0
ONC1=CCCN=C=N1  8.9 ± 0.6
C=CC1(NO)N=C1N=C  35.1 ± 0.6